Calculated reaction path (gas phase, electronic energies; from a machine-learned potential, ±3 kJ/mol)

NON/[NH+]=C/C[BH2-]C1OC1=O → NONNC1CBCC(=O)O1

Start (Å)
C -0.90 1.23 1.00
C 0.08 0.23 1.14
N 1.36 0.48 1.24
N 2.40 -0.48 1.29
O 2.67 -0.97 0.00
N 1.68 -1.97 -0.31
H -0.61 2.19 1.43
H -1.89 0.91 1.31
H -0.18 -0.83 1.10
H 1.69 1.43 1.19
H 2.02 -1.28 1.80
H 2.23 -2.71 -0.73
H 1.09 -1.57 -1.03
B -0.97 1.59 -0.71
C -1.59 0.40 -1.56
O -0.76 -0.99 -1.63
C -1.93 -0.89 -1.01
O -2.60 -1.60 -0.33
H 0.15 1.88 -1.07
H -1.73 2.53 -0.75
H -1.97 0.60 -2.55

Saddle point (Å), 53 kJ/mol above the start
C -0.90 1.39 0.94
C -0.02 0.26 1.10
N 1.26 0.39 1.21
N 2.21 -0.64 1.43
O 2.53 -1.26 0.22
N 1.52 -2.24 -0.06
H -0.47 2.28 1.39
H -1.87 1.16 1.38
H -0.40 -0.76 1.11
H 1.69 1.30 1.15
H 1.71 -1.37 1.95
H 2.06 -3.05 -0.33
H 1.00 -1.90 -0.88
B -1.20 1.76 -0.66
C -1.60 0.62 -1.60
O -0.16 -0.97 -1.95
C -1.26 -0.79 -1.35
O -1.91 -1.50 -0.59
H -0.15 1.91 -1.31
H -1.83 2.78 -0.76
H -1.98 0.84 -2.59

Product (Å), -210 kJ/mol from the start
C -1.30 1.13 0.85
C -0.36 -0.06 0.78
N 0.98 0.36 1.01
N 2.01 -0.55 1.25
O 2.13 -1.55 0.23
N 1.25 -2.64 0.53
H -1.18 1.67 1.78
H -2.33 0.76 0.84
H -0.59 -0.82 1.53
H 1.32 1.07 0.37
H 1.74 -1.09 2.07
H 1.83 -3.45 0.38
H 0.55 -2.62 -0.21
B -1.22 2.01 -0.43
C -0.55 1.34 -1.67
O -0.78 -0.83 -2.65
C -0.63 -0.17 -1.66
O -0.59 -0.79 -0.46
H 0.51 1.61 -1.61
H -1.64 3.12 -0.47
H -0.88 1.69 -2.65

Bond lengths, start to saddle to product (Å; atoms in order): B14–H19 1.21, 1.24, 2.13; C15–O16 1.62, 2.17, 2.39; C2–O18 3.56, 3.08, 1.46; C15–H19 2.34, 1.96, 1.10


C[C@]1(F)N[C@H](C[SiH3])[C@H]1N → C=C1N[C@H](C[SiH3])[C@H]1N.F (loss of hydrogen fluoride)

Start (Å)
C -1.83 1.46 -1.60
C -1.31 0.51 -0.57
F -2.42 0.06 0.18
N -0.26 0.96 0.30
C 0.30 -0.41 0.41
C 1.81 -0.50 0.46
Si 2.52 0.13 2.08
C -0.44 -0.73 -0.90
N -1.03 -2.03 -1.03
H -1.01 1.80 -2.23
H -2.29 2.32 -1.12
H -2.58 0.97 -2.22
H -0.54 1.45 1.14
H -0.15 -0.98 1.23
H 2.23 0.07 -0.37
H 2.11 -1.54 0.33
H 2.06 1.50 2.34
H 2.07 -0.74 3.19
H 4.00 0.12 2.04
H 0.20 -0.53 -1.75
H -1.38 -2.19 -1.96
H -1.80 -2.13 -0.38

Saddle point (Å), 151 kJ/mol above the start
C -1.96 1.36 -1.49
C -0.81 0.73 -0.93
F -2.77 -0.51 0.09
N -0.15 0.97 0.17
C 0.40 -0.40 0.32
C 1.88 -0.49 0.62
Si 2.34 0.12 2.33
C -0.14 -0.63 -1.13
N -0.92 -1.80 -1.34
H -2.07 1.20 -2.56
H -2.11 2.39 -1.18
H -2.66 0.63 -0.89
H -0.30 1.71 0.85
H -0.23 -0.96 1.01
H 2.45 0.06 -0.14
H 2.17 -1.54 0.53
H 1.79 1.49 2.51
H 1.76 -0.76 3.36
H 3.81 0.18 2.47
H 0.67 -0.55 -1.86
H -1.08 -1.97 -2.32
H -1.81 -1.66 -0.85

Product (Å), +55 kJ/mol from the start
C -1.83 1.41 -1.60
C -0.79 0.82 -1.01
F -3.18 -0.46 0.25
N -0.02 1.12 0.11
C 0.43 -0.28 0.27
C 1.90 -0.46 0.59
Si 2.35 0.10 2.32
C -0.08 -0.53 -1.18
N -0.79 -1.75 -1.42
H -2.24 0.99 -2.51
H -2.22 2.36 -1.25
H -2.80 0.17 -0.33
H -0.36 1.69 0.87
H -0.21 -0.84 0.96
H 2.49 0.09 -0.14
H 2.16 -1.52 0.48
H 1.87 1.48 2.54
H 1.70 -0.78 3.31
H 3.81 0.06 2.52
H 0.75 -0.44 -1.89
H -0.99 -1.88 -2.40
H -1.66 -1.77 -0.91

Bond lengths, start to saddle to product (Å; atoms in order): C1–H12 1.09, 1.18, 2.03; C2–F3 1.42, 2.54, 2.99; F3–H12 2.57, 1.50, 0.94